Lowest calculated barriers found (electronic energies, gas phase; reactants and products apart; closed-shell steps only; ±1.4 kJ/mol)

C1=CCCC1.CN(C)C

| product | barrier (kJ/mol) | reaction energy (kJ/mol) |
|---|---|---|
| C[C@H]1CCC[C@H]1N(C)C | 330 | -100 |

C[C@H]1CC[C@H](C=O)C1

| product | barrier (kJ/mol) | reaction energy (kJ/mol) |
|---|---|---|
| C=C(C)CC/C=C\O | 285 | 100 |
| CC1CC/C(=C\O)C1 | 307 | 29 |
| C=O.CC1CC=CC1 | 311 | 127 |
| C=O.CC1C=CCC1 | 328 | 127 |